Calculated reactions, lowest barriers found (electronic energies, gas phase; products apart; machine-learned potential, ±0.5 kcal/mol)

reactant: CC(=O)C(O)(Cl)Cl
product: CC(=O)C(=O)Cl.Cl
reaction energy: 4 kcal/mol
barrier: 36 kcal/mol

reactant: CC(=O)C(O)(Cl)Cl
product: C.O=C(Cl)Cl.[C-]#[O+]
reaction energy: 11 kcal/mol
barrier: 69 kcal/mol

reactant: CC(=O)C(O)(Cl)Cl
product: C=C(O)C(O)(Cl)Cl
reaction energy: 15 kcal/mol
barrier: 76 kcal/mol